Calculated reaction path (electronic energies, gas phase; machine-learned potential, ±0.8 kcal/mol)

O=C(CCCl)SCc1ccco1 → C=CC(=O)SCc1ccco1.Cl (loss of hydrogen chloride)

21
reactant, positions in Å
C -2.5 -0.7 -0.5
C -1.4 0.1 0.1
O -1.0 1.1 -0.4
S -0.7 -0.7 1.5
C 0.7 0.4 1.8
C -3.5 0.3 -1.3
Cl -4.4 1.3 -0.2
C 1.8 0.1 0.9
C 2.3 0.7 -0.2
C 3.4 -0.0 -0.7
C 3.6 -1.0 0.2
O 2.6 -1.0 1.2
H -2.1 -1.4 -1.2
H -3.1 -1.2 0.2
H 0.3 1.4 1.7
H 1.0 0.2 2.8
H -2.9 0.9 -2.0
H -4.2 -0.3 -1.9
H 1.8 1.6 -0.7
H 4.0 0.1 -1.5
H 4.3 -1.8 0.3

21
transition state, 60.5 kcal/mol above the reactant
C -2.5 -0.5 -0.5
C -1.3 0.1 0.2
O -1.0 1.3 -0.1
S -0.6 -0.9 1.4
C 0.8 0.2 1.8
C -3.1 0.2 -1.5
Cl -5.0 1.0 -0.2
C 1.9 -0.0 0.9
C 2.3 0.7 -0.2
C 3.4 -0.1 -0.8
C 3.6 -1.1 0.0
O 2.7 -1.1 1.0
H -2.7 -1.6 -0.3
H -3.6 0.0 0.1
H 0.5 1.2 1.8
H 1.1 -0.1 2.8
H -2.8 1.2 -1.8
H -3.8 -0.3 -2.2
H 1.9 1.6 -0.6
H 4.0 0.2 -1.7
H 4.3 -2.0 0.0

21
product, 15.6 kcal/mol relative to the reactant
C -2.4 -0.7 -0.9
C -1.3 -0.0 -0.2
O -0.9 1.1 -0.4
S -0.7 -1.0 1.2
C 0.6 0.1 1.7
C -3.0 -0.1 -1.9
Cl -4.7 1.3 1.3
C 1.9 -0.0 0.9
C 2.4 0.7 -0.2
C 3.6 0.0 -0.5
C 3.7 -1.0 0.3
O 2.7 -1.1 1.2
H -2.7 -1.7 -0.6
H -4.1 0.9 0.2
H 0.2 1.1 1.7
H 0.8 -0.2 2.7
H -2.7 0.9 -2.2
H -3.8 -0.6 -2.5
H 1.9 1.5 -0.6
H 4.2 0.3 -1.3
H 4.5 -1.8 0.4

Changing bonds at start, saddle and product (Å; atoms numbered as listed): C1-H14 1.09, 1.31, 2.56; C6-Cl7 1.79, 2.44, 3.89; Cl7-H14 2.88, 1.72, 1.28